Computed reactions and their energies (gas phase, electronic energies; products apart; machine-learned potential, ±0.7 kcal/mol)

CNB1CO[C@H](F)[C@]1(N)F
  CNB1COC(F)C1=N.F   ΔE = 14 kcal/mol  (loss of hydrogen fluoride)
  CNB1COC(F)=C1N.F   ΔE = 10 kcal/mol  (loss of hydrogen fluoride)
  CN=BCO[C@H](F)[C@H](N)F   ΔE = 24 kcal/mol
  CNB(COCF)C(=N)F   ΔE = 6 kcal/mol